Computed reactions, easiest found (gas phase, electronic energies; relative to separate molecules; ±4 kJ/mol)

C#CC1CS1.Nc1ccccc1
→ N[C@]12C=C[C@H](C=C1)C=C2[C@@H]1CS1: ΔE = -19 kJ/mol   Ea = 149 kJ/mol
→ C#C[C@@]1([C@@H]2C=CCC=C2N)CS1: ΔE = 34 kJ/mol   Ea = 332 kJ/mol